Calculated barriers (gas phase, electronic energies; relative to separate molecules; closed-shell steps only; from a machine-learned potential)

reaction, barrier (kcal/mol)
C#CC#CPC.O=C1NCC1Cl>>C=C(C#CPC)OC1=NCC1Cl,43.8 ± 0.9
C#CC#CPC.O=C1NCC1Cl>>C=C=C=C(PC)N1CC(Cl)C1=O,50.0 ± 0.9
C#CC#CPC.O=C1NCC1Cl>>CPC1=C=C=CO[C@]12NC[C@H]2Cl,50.2 ± 0.8
C#CC#CPC.O=C1NCC1Cl>>C=C(C#CPC)C1(Cl)CNC1=O,54.0 ± 2.2
O=C1COC=CO1>>O=CC1OCC1=O,58.4 ± 0.3
O=C1COC=CO1>>O=C=COCC=O,74.6 ± 0.3
O=C1COC=CO1>>OC1=COC=CO1,74.8 ± 0.3